Computed activation energies (gas phase, no zero-point energy; relative to separate molecules; closed-shell steps only; from a machine-learned potential)

Reactions of CNC(OC)OCBr
→ C/N=C/OCBr.CO: barrier 59.3 ± 0.6 kcal/mol  (loss of methanol)
→ CNC=O.COCBr: barrier 87.1 ± 0.6 kcal/mol
→ C.CNC(=O)OCBr: barrier 93.3 ± 2.1 kcal/mol  (loss of methane)
Reactions of N[SiH2]/C=C(/N)O
→ N[SiH2]CC(N)=O: barrier 36.7 ± 0.4 kcal/mol
→ N/[SiH]=C/C(N)=O.[H][H]: barrier 40.1 ± 0.4 kcal/mol  (loss of hydrogen)
→ N.N[SiH2]C=C=O: barrier 45.8 ± 0.4 kcal/mol  (loss of ammonia)
→ [NH-]/C(O)=C/[SiH2][NH3+]: barrier 60.3 ± 0.4 kcal/mol
→ N=C=C[SiH2]N.O: barrier 67.3 ± 0.4 kcal/mol  (loss of water)
Reactions of C1CSSC1.CNN=C=C=N
→ CN/N=C1/SSCCCC1=N: barrier 61.0 ± 0.8 kcal/mol
Reactions of S=C1CN=CS1
→ Sc1cncs1: barrier 47.0 ± 0.4 kcal/mol
→ [S-]c1c[nH+]cs1: barrier 54.5 ± 0.4 kcal/mol  ([1,2] hydrogen shift)
→ C#N.S=C1CS1: barrier 56.6 ± 0.4 kcal/mol  (loss of hydrogen cyanide)
→ [C-]#[N+]CC(=S)S: barrier 57.2 ± 0.4 kcal/mol
→ S=C=C/N=C\S: barrier 62.5 ± 0.4 kcal/mol
Reactions of CC=C=N/C(C)=C/C
→ C=C=CC.CCC#N: barrier 52.3 ± 0.6 kcal/mol
→ CC1=CN=C(C)C1C: barrier 67.9 ± 0.6 kcal/mol
→ C=C/C=N\C(C)=C\C: barrier 76.7 ± 0.6 kcal/mol  ([1,3] hydrogen shift)
Reactions of C=NP1[C@@H]2NO[C@@H](OC)[C@H]1O2
→ C=N/P=C/C(OC)ONC=O: barrier 39.0 ± 0.8 kcal/mol
→ C=NP1C=NO[C@@H](OC)[C@H]1O: barrier 53.9 ± 0.8 kcal/mol
Reactions of C=C=NCC(C)OC
→ C=C(C)OC.CC#N: barrier 43.3 ± 0.6 kcal/mol
→ C=CN=C.C=COC: barrier 60.5 ± 0.6 kcal/mol
→ C=C=N/C=C/C.CO: barrier 66.6 ± 0.6 kcal/mol  (loss of methanol)
→ COC1CN=C(C)C1: barrier 75.7 ± 0.6 kcal/mol
Reactions of S/C(=C\Cl)[C-]1C2O[S+]12
→ O=CC(=S)/C(S)=C/Cl: barrier 21.1 ± 2.1 kcal/mol
→ O=CC(=C=CCl)SS: barrier 28.0 ± 0.6 kcal/mol
→ [S-]/C(=C\Cl)C1=[S+]OC1: barrier 44.5 ± 0.6 kcal/mol
→ SC1=C2SO[C@@H]2[C@H]1Cl: barrier 47.4 ± 0.6 kcal/mol  ([1,4] shift of a group)
Reactions of O=c1ccsn1O
→ [O-]C1=N[S+]=CC1O: barrier 41.3 ± 2.1 kcal/mol
→ [O-]C1=CC=S(O)#[N+]1: barrier 44.2 ± 2.1 kcal/mol  ([1,2] shift of a group)
→ O=NC(=O)CC=S: barrier 58.5 ± 0.6 kcal/mol
→ O/N=C1\OC1C=S: barrier 67.8 ± 2.1 kcal/mol  ([3,3] sigmatropic shift)
→ O=NC(=O)/C=C\S: barrier 73.1 ± 2.1 kcal/mol
→ OC1=C=CSN1O: barrier 76.4 ± 0.5 kcal/mol  ([1,3] hydrogen shift)
→ O=C1CC(=S)N1O: barrier 89.8 ± 0.5 kcal/mol
Reactions of [CH2+]/C=C/C1CC1
→ C=CC/C=C/[CH2+]: barrier 18.2 ± 0.2 kcal/mol
→ C=C[CH+]/C=C\C: barrier 37.2 ± 0.3 kcal/mol
→ C=C[CH+]CC=C: barrier 54.8 ± 0.3 kcal/mol
Reactions of CN1C=C1N=O.F[C@@H]1O[C@@]1(F)P
→ CN1C/C1=N\OP[C@]1(F)O[C@H]1F: barrier 9.5 ± 2.2 kcal/mol  (addition)
Reactions of C#CC(=C)C#C.C1SCC12CS2
→ C#CC(=C)C(=C)[C@@H]1SC[C@]12CS2: barrier 48.5 ± 2.2 kcal/mol  (addition)